Computed reactions and their energies (electronic energies, gas phase; products apart; closed-shell steps only; ±0.03 eV)

CN1CC(=O)CC1(C)C

| product | reaction energy (eV) |
|---|---|
| C[NH+]1CC([O-])=CC1(C)C | 1.58 |
| C=[N+]1C=C([O-])CC1(C)C.[H][H] | 1.82 |
| CN1CC(O)=CC1(C)C | 0.56 |
| CN(C)C(C)(C)C=C=O | 1.09 |
| CC1(C)CC2(O)CN1C2 | 1.16 |

---

C=C1CNO[C@]1(F)[C@H](O)S

| product | reaction energy (eV) |
|---|---|
| C=C1CNOC1(F)C=S.O | 0.67 |
| CC1=C(F)ONC1.OC=S | 0.71 |
| C=C1CNOC1(F)C=O.S | 0.67 |
| C[C@@]12CNO[C@]1(F)[C@H](O)S2 | -0.52 |
| C[C@@]12CNO[C@]1(F)[C@@H](S)O2 | 0.16 |

---

CCC1(S)CC=C(F)S1

| product | reaction energy (eV) |
|---|---|
| CCC(=S)CCC(F)=S | 0.07 |
| CCC(=S)C/C=C(/F)S | 0.55 |
| CCc1ccc(F)s1.S | 0.12 |
| C/C=C(\S)CCC(F)=S | 0.22 |
| CC.FC1=CCC(=S)S1 | 0.57 |
| C/C=C(/F)SC(=S)CC | 0.35 |

---

OCC1(CF)CO1

| product | reaction energy (eV) |
|---|---|
| O=CC(CO)CF | -0.86 |
| OCC(=CF)CO | -0.39 |
| O/C=C(/CO)CF | -0.58 |
| O/C=C(\CO)CF | -0.67 |
| OC1(CF)COC1 | -0.08 |
| OCC1(F)CCO1 | -0.59 |
| C=O.FCC1CO1 | 1.02 |